Calculated relative energies of isomers, kJ/mol (electronic energies, gas phase; best shapes found)

C=C/C=C(/C=C)C(C)=O  0
C=CC(=C=CC)C(C)=O  43 ± 2
C=CC(C(C)=O)=C1CC1  66 ± 2
C/C=C(/C(C)=O)C1=CC1  116 ± 2
CCC(C(C)=O)=C1C=C1  129 ± 2

COC1=CC(C)(Cl)NCC1  0
COC1=C(Cl)C(C)NCC1  56 ± 3
C=C/C(OC)=C(/Cl)C(C)N  115 ± 3
C/C=N/CC/C(=C/Cl)OC  117 ± 3
C=NC(C)/C(Cl)=C(\C)OC  132 ± 3

CN1C[C@@H]2CC[C@H]2[C@H](O)C1  0
CN(CC=O)CC1CCC1  34 ± 3
CN(/C=C/O)CC1CCC1  58 ± 3
CN(CC1CCC1)C1CO1  102 ± 3

CN[C@@H](C=C=S)[C@@H](C)O  0
CN[C@@H](C#CS)[C@@H](C)O  57 ± 3
C[C@@H](O)[C@@H]1/C(=C\S)N1C  67 ± 3

N[C@]12C[C@H](CO1)O2  0
OC1CC=NOC1  53 ± 2
OC1CC=CON1  70 ± 2
C=CCONC=O  95 ± 2
NO/C=C\CC=O  117 ± 2
C1ON[C@@H]2C[C@H]1O2  143 ± 2
C=CNOCC=O  148 ± 2

O[C@@H]1CCO[C@H]1O  0
O=C(CO)CCO  2 ± 1
O/C=C(\O)CCO  46 ± 1